Calculated barriers (electronic energies, gas phase; machine-learned potential)

{
 "reactant": "C=C(C)SCCSC(=O)CS",
 "reactions_kcal_mol": [
  {
   "product": "C=CSC(=O)CS.CC(C)=S",
   "barrier": 49.7,
   "error": 0.8
  },
  {
   "product": "C=C(C)SCCS.O=C1CS1",
   "barrier": 52.4,
   "error": 0.8
  },
  {
   "product": "C=CSC(=C)C.OC(=S)CS",
   "barrier": 56.3,
   "error": 0.8
  },
  {
   "product": "C=C(C)SCCS/C(O)=C/S",
   "barrier": 70.8,
   "error": 0.8,
   "type": "[1,3] hydrogen shift"
  },
  {
   "product": "C=CSC(=C)C.O=C(S)CS",
   "barrier": 78.7,
   "error": 0.8
  },
  {
   "product": "CC(=S)CC1(CS)OCCS1",
   "barrier": 84.0,
   "error": 0.8
  },
  {
   "product": "C=C(C)SCCSSCC=O",
   "barrier": 89.8,
   "error": 2.2
  },
  {
   "product": "C=C=C.O=C(CS)SCCS",
   "barrier": 91.5,
   "error": 0.8
  }
 ]
}

---

{
 "reactant": "C/C=C(/C)S/C(CC)=N/C",
 "reactions_kcal_mol": [
  {
   "product": "C=C=CC.CCC(=S)NC",
   "barrier": 53.5,
   "error": 0.7
  },
  {
   "product": "C/N=C1/S[C@@H](C)[C@@H](C)[C@H]1C",
   "barrier": 101.5,
   "error": 0.8
  },
  {
   "product": "C/N=C1\\CC[C@@H](C)[C@@H](C)S1",
   "barrier": 109.2,
   "error": 0.7
  }
 ]
}